Computed activation energies (electronic energies, gas phase; closed-shell steps only; machine-learned potential)

product, barrier (kcal/mol)

Start: C#CC(C1CC1)C(C)(C)F
C=CCC=C=CC(C)(C)F	63 ± 1
C=C(C)F.C=C=CC1CC1	66 ± 1
C#CC(CC=C)C(C)(C)F	72 ± 2
C1=CC1.C=C=CC(C)(C)F	73 ± 1
C#CC(C(=C)C)C(C)(C)F	77 ± 2


Start: C#CCCC(=C=C)C(N)CO
C#CCC[C@]1(C=C)N[C@H]1CO	57 ± 1
C#CCCC=C=C.N=CCO	100 ± 1


Start: O[SiH2]C1=C2SCN2C1
C=NCC(=C=S)[SiH2]O	28 ± 1


Start: C=C[C@]1(O)CN(C)[C@H]1N
C=CC(O)(C=N)CNC	47 ± 1


Start: CCN1SC1=C=CCl
CC/N=C1/S/C1=C\Cl	24 ± 2  ([1,3] shift of a group)
C/C=N/C(S)=C=CCl	42 ± 2
C=C.Cl/C=C/C1=NS1	45 ± 1  (loss of ethylene)


Start: C/C(=N\N)[C@](C)(N)[C@@H](O)Br
C[C@@]1(NN)N[C@]1(C)[C@@H](O)Br	60 ± 1
C/C(=N\N)C(C)N.O=CBr	86 ± 1